[1,5] shift of a group, calculated (gas phase, no zero-point energy; closed-shell steps only)

reaction energy in kJ/mol
C[Si](C)(C)C(O)C(=O)C[N+](=O)[O-]>>C[Si](C)(C)O[N+](=O)C/C([O-])=C\O  70 ± 9
C=CC(O)=C=C(C)F>>CC/C=C(/O)C#CF  85 ± 2
CC1=CC(C)N=C1C#N>>CC1=C(C#N)N=CC1C  5 ± 3
CSCC(=O)C(O)[N+](=O)[O-]>>CS(=O)CC(=O)C(O)N=O  37 ± 3
C=C(N)/N=N/C(C)(C)Cl>>CC(C)=N/N=C(\N)CCl  -70 ± 3
C/C=C/N=C=C1CC1=N>>CC1C=NC#CC(=N)C1  -47 ± 3
CC1=C(F)CCC1=S>>C=C(F)/C(C)=C1\CS1  132 ± 2
CC1C=NN=C1>>CC1C=CN=N1  11 ± 2
C#CC1=C(F)C2=NC=CC21>>C#CC1=C(F)C12C=CC=N2  26 ± 3
C[Si](C)(C)C(O)C(=O)C[N+](=O)[O-]>>C[Si](C)(C)O[N+](=O)C/C([O-])=C/O  61 ± 9
C=C(N)/N=N/C(C)(C)Cl>>CC(C)=N/N=C(/N)CCl  -56 ± 3
CC1=C([SiH3])C2=CC2OC1>>CC1(C([SiH3])=C2C=C2)CO1  68 ± 3